Addition, calculated (gas phase, electronic energies; relative to separate molecules; machine-learned potential, ±0.8 kcal/mol)

(barrier, reaction energy; kcal/mol)
C=CC=C(O)O.O=c1onns1>>C=CC(C(=O)O)N1NOC(=O)S1  21  -12
CC12CN1NS2.COC1=CSN1C=O>>CO[C@@]1(N2S[C@@]3(C)CN23)CSN1C=O  39  -29
CB(C)CCO.CO/C=C1/[C]O1>>CO/C=C1\O[C@@H]1[C@H](O)CB(C)C  20  -67
C=CC(S)CO.CNOC#CS>>CNOC(=C=S)[C@@H](C)[C@@H](S)CO  22  -44
C1=C[C@H]2C[C@@H]1O2.C=C(O)NCC>>CC/N=C(\O)C[C@@H]1C[C@H]2C[C@@H]1O2  19  -52
NC(O)C=O.O=C=COCO>>NC(C=O)O/C(O)=C/OCO  31  -17